Computed reactant, transition state and product (gas phase, electronic energies; machine-learned potential, ±3 kJ/mol)

CS[C@H]1COC[C@]1(N)C(C)=S → CC=S.CSC1COC=C1N

24
reactant, positions in Å
C -2.14 0.51 2.60
S -0.79 -0.48 1.95
C -0.33 0.56 0.56
C 0.63 1.73 0.88
O 1.70 1.66 -0.06
C 1.20 0.93 -1.17
C 0.43 -0.23 -0.53
N 1.42 -1.17 -0.01
C -0.45 -0.91 -1.56
C 0.16 -2.08 -2.27
S -1.94 -0.37 -1.95
H -1.79 1.49 2.91
H -2.53 -0.02 3.48
H -2.93 0.60 1.87
H -1.25 0.94 0.12
H 0.11 2.69 0.77
H 1.05 1.66 1.88
H 0.52 1.54 -1.77
H 2.04 0.59 -1.77
H 0.98 -1.84 0.61
H 2.09 -0.66 0.55
H 1.16 -1.82 -2.63
H 0.30 -2.91 -1.58
H -0.47 -2.39 -3.10

24
transition state, 226 kJ/mol above the reactant
C -1.59 0.12 3.15
S 0.05 -0.13 2.45
C -0.27 0.46 0.77
C 0.11 1.93 0.54
O 1.23 1.93 -0.42
C 1.44 0.71 -0.86
C 0.52 -0.31 -0.31
N 1.09 -1.59 -0.03
C -0.16 -0.20 -1.73
C 0.19 -1.38 -2.64
S -1.72 0.53 -1.90
H -1.85 1.18 3.19
H -1.57 -0.28 4.15
H -2.33 -0.42 2.56
H -1.34 0.33 0.55
H -0.69 2.49 0.08
H 0.49 2.41 1.44
H 0.61 0.64 -2.16
H 2.39 0.50 -1.33
H 0.36 -2.30 -0.07
H 1.44 -1.62 0.92
H 1.25 -1.62 -2.62
H -0.37 -2.25 -2.31
H -0.13 -1.14 -3.65

24
product, 79 kJ/mol relative to the reactant
C -1.20 0.67 3.50
S 0.28 -0.02 2.75
C -0.07 0.36 1.01
C 0.23 1.79 0.57
O 1.54 1.77 -0.04
C 1.76 0.47 -0.37
C 0.89 -0.41 0.14
N 0.94 -1.81 -0.03
C -0.82 -0.17 -2.59
C -0.13 -1.32 -3.23
S -2.26 -0.23 -1.85
H -1.29 1.73 3.30
H -1.12 0.52 4.58
H -2.09 0.15 3.14
H -1.12 0.09 0.81
H -0.49 2.11 -0.19
H 0.26 2.51 1.39
H -0.28 0.77 -2.63
H 2.63 0.28 -0.98
H 0.00 -2.18 -0.16
H 1.31 -2.26 0.80
H 0.78 -1.55 -2.67
H -0.77 -2.20 -3.25
H 0.17 -1.06 -4.25

Changing bonds at start, saddle and product (Å; atoms numbered as listed): C6–H18 1.10, 1.55, 3.06; C7–C9 1.52, 1.57, 3.23; C9–H18 2.65, 1.22, 1.09


O=C=C1NCCON1CF → O=CCN/C(C=O)=N/CF

17
reactant, positions in Å
O 0.78 -1.71 2.49
C 0.64 -1.15 1.47
C 0.73 -0.72 0.20
N 1.62 0.30 -0.18
C 0.96 1.62 -0.18
C -0.55 1.37 -0.29
O -0.81 0.33 -1.23
N -0.28 -0.94 -0.77
C -1.35 -1.79 -0.40
F -2.00 -1.39 0.77
H 2.50 0.28 0.31
H 1.31 2.18 -1.04
H 1.16 2.19 0.72
H -0.98 1.13 0.67
H -1.05 2.25 -0.70
H -2.09 -1.77 -1.20
H -0.95 -2.78 -0.23

17
transition state, 87 kJ/mol above the reactant
O 0.19 -0.83 2.67
C 0.16 -0.65 1.52
C 0.69 -0.74 0.18
N 1.61 0.30 -0.04
C 0.94 1.61 -0.33
C -0.56 1.42 -0.19
O -1.10 0.75 -1.19
N 0.02 -1.20 -0.82
C -1.08 -2.07 -0.63
F -1.54 -2.11 0.69
H 2.28 0.38 0.72
H 1.18 1.91 -1.35
H 1.32 2.36 0.37
H -0.67 0.79 0.82
H -1.14 2.30 0.13
H -1.90 -1.72 -1.25
H -0.78 -3.08 -0.89

17
product, -258 kJ/mol relative to the reactant
O 0.97 -0.37 2.87
C 0.22 -0.88 2.07
C 0.16 -0.35 0.65
N 0.97 0.73 0.49
C 1.15 1.31 -0.82
C -0.13 1.92 -1.35
O -0.29 2.21 -2.51
N -0.52 -0.77 -0.35
C -1.43 -1.85 -0.38
F -1.60 -2.56 0.81
H 1.56 0.97 1.26
H 1.51 0.58 -1.55
H 1.89 2.11 -0.74
H -0.43 -1.72 2.32
H -0.91 2.11 -0.59
H -2.41 -1.47 -0.65
H -1.10 -2.57 -1.12

Bond lengths, start to saddle to product (Å; atoms in order): C6–H14 1.09, 1.20, 5.18; O7–N8 1.46, 2.28, 3.69; C2–H14 2.91, 1.81, 1.09